Computed activation energies (electronic energies, gas phase; relative to separate molecules; machine-learned potential)

C=CC=C.COCC(=O)O

| product | barrier (kcal/mol) | kind |
|---|---|---|
| COCC1(O)CC=CCO1 | 38 ± 1 | [4+2] cycloaddition |
| C/C=C\COC(=O)COC | 48 ± 1 | addition |
| C=CCCO/C(O)=C/OC | 53 ± 1 | addition |
| C=CCCOC(=O)COC | 57 ± 1 | addition |

CC1(C)[C@H]2C(=O)[C@H]2C[C@@]1(F)Br

| product | barrier (kcal/mol) | kind |
|---|---|---|
| CC1(C)C=CCC1(F)Br.[C-]#[O+] | 38 ± 1 | retro-[2+1] cycloaddition |
| CC1(C)C(Br)=C[C@@H]2C(=O)[C@@H]21.F | 63 ± 1 | loss of hydrogen fluoride |
| C[C@]12CC(=O)[C@H]1CC[C@@]2(F)Br | 73 ± 1 |  |

CCCOC(C)(N)O

| product | barrier (kcal/mol) | kind |
|---|---|---|
| CC(N)=O.CCCO | 35 ± 1 |  |
| CCCOC(C)=O.N | 39 ± 1 | loss of ammonia |
| CCCOC(C)=N.O | 48 ± 1 | loss of water |
| CC(=N)O.CCCO | 49 ± 1 |  |
| C.CCCOC(N)=O | 72 ± 1 | loss of methane |
| C=CC.CC(N)(O)O | 76 ± 1 | loss of propene |

C=CC(=C)C.O=C(O)Cc1ccco1

| product | barrier (kcal/mol) | kind |
|---|---|---|
| C=CC(C)(C)OC(=O)Cc1ccco1 | 31 ± 1 | addition |
| C=C=C(C)CC1CC=C(CC(=O)O)O1 | 52 ± 1 | addition |

CC1=C(Cl)C1(C)C

| product | barrier (kcal/mol) | kind |
|---|---|---|
| CC(C)=C(C)[C]Cl | 30 ± 1 | ring opening |
| CC#CC(C)(C)Cl | 40 ± 2 |  |
| CC(C)(C)C#CCl | 63 ± 1 |  |
| C=C=C(Cl)C(C)C | 65 ± 2 |  |
| CC1=C(C)C1(C)Cl | 85 ± 1 | [1,3] shift of a group |
| C.C=C1C(C)=C1Cl | 88 ± 1 | loss of methane |

O=C(O)CO.P

| product | barrier (kcal/mol) | kind |
|---|---|---|
| OCC(O)(O)P | 54 ± 1 | addition |
| O.O=C(P)CO | 67 ± 1 |  |
| OCC(O)OP | 70 ± 1 | addition |
| O=C(O)COP.[H][H] | 72 ± 1 |  |
| O=CCO.OP | 74 ± 1 |  |